Lowest calculated barriers found (gas phase, no zero-point energy; relative to separate molecules; machine-learned potential, ±4 kJ/mol)

reactant: C=C/C=C/OC.C=C=CP(C)C
product: C=C1CC=C[C@H](OC)[C@@H]1P(C)C
barrier: 107 kJ/mol
reaction energy: -203 kJ/mol